Partners for COCOCBr: lowest calculated barriers found (gas phase, electronic energies; reactants and products apart; closed-shell steps only; machine-learned potential, ±3 kJ/mol)

- silane → COCOC.[SiH3]Br (barrier 205 kJ/mol, reaction energy -135 kJ/mol)
- hydrogen sulfide → Br.COCOCS (barrier 151 kJ/mol, reaction energy -6 kJ/mol)
- formic acid → COCOC(Br)C(O)O (barrier 330 kJ/mol, reaction energy -4 kJ/mol)
- 2-methoxybutadiene → COCOCC/C(=C\CBr)OC (barrier 190 kJ/mol, reaction energy -87 kJ/mol)
- formonitrile oxide → C[O+](/C=N\[O-])COCBr (barrier 136 kJ/mol, reaction energy 134 kJ/mol)